Easiest reactions found, calculated (gas phase, no zero-point energy; relative to separate molecules; products in contact; machine-learned potential)

C=NC#CCl.COC(=O)CF
→ COC1(CF)OCN=C=C1Cl: activation energy 33.0 ± 0.8 kcal/mol; reaction energy +6.1 ± 0.8 kcal/mol  ([4+2] cycloaddition)
→ COC1(CF)CN=C=C(Cl)O1: activation energy 41.5 ± 0.8 kcal/mol; reaction energy +7.6 ± 0.8 kcal/mol  ([4+2] cycloaddition)
→ C=[N+]=C=CCl.CO/C([O-])=C/F: activation energy 44.6 ± 2.1 kcal/mol; reaction energy +39.2 ± 2.1 kcal/mol  (hydrogen transfer between molecules)
→ COCN=C=C(Cl)C(=O)CF: activation energy 53.6 ± 0.9 kcal/mol; reaction energy -26.2 ± 0.8 kcal/mol